Easiest reactions found, calculated (electronic energies, gas phase; reactants and products apart; closed-shell steps only)

reaction, reaction energy, barrier (eV)
CB1CCCS1.C[C@H](S)[C@H](N)Br>>C.C[C@H](SB1CCCS1)[C@H](N)Br  -0.67 ± 0.04  1.59 ± 0.04
CNC1=N[S+](Cl)[BH2-]C1>>CNC1=N[SH+][BH-](Cl)C1  -1.18 ± 0.02  1.23 ± 0.02
CNC1=N[S+](Cl)[BH2-]C1>>CNC1=NSBC1.Cl  -0.56 ± 0.02  1.95 ± 0.02
CNC1=N[S+](Cl)[BH2-]C1>>C/N=C1\C[BH2-][S+](Cl)N1  0.37 ± 0.02  2.02 ± 0.03
CNC1=N[S+](Cl)[BH2-]C1>>CNC1C[BH-](Cl)[S+]=N1  0.04 ± 0.02  2.32 ± 0.02
C=C(C#CC(=O)F)C(C)=S>>C=C(C(C)=S)C(F)=C=C=O  0.48 ± 0.03  2.46 ± 0.03
C=C(C#CC(=O)F)C(C)=S>>C=C(C(C)=S)C1=C(F)C1=O  1.01 ± 0.03  2.63 ± 0.03
C=C(C#CC(=O)F)C(C)=S>>CC(=S)C1=C=C=C(F)OC1  2.35 ± 0.03  2.64 ± 0.03
C=C(C#CC(=O)F)C(C)=S>>C/C(C#CC(=O)F)=C1\CS1  0.27 ± 0.03  2.75 ± 0.09
C=C(C#CC(=O)F)C(C)=S>>CC(=S)C(=C=C=C=O)CF  0.65 ± 0.03  2.95 ± 0.03
C=C(C#CC(=O)F)C(C)=S>>CC(=S)C1=CC1=C=C(O)F  2.42 ± 0.03  3.71 ± 0.03
CCC#C/C(N)=C\CC>>C/C=C\C(N)=C=CCC  0.20 ± 0.03  2.12 ± 0.03
CCC#C/C(N)=C\CC>>CC=C=[C-]/C([NH3+])=C\CC  2.64 ± 0.03  2.87 ± 0.03
CCC#C/C(N)=C\CC>>CCC=C=C(N)C1CC1  0.50 ± 0.03  2.92 ± 0.09
CCC#C/C(N)=C\CC>>C#CCC.CCC=C=N  1.46 ± 0.03  4.26 ± 0.03
C#CNCC=C.C=CC(F)C=S>>C=CC[NH+]=C=C[C@H]([S-])[C@H](F)C=C  -0.29 ± 0.04  0.15 ± 0.04
C#CNCC=C.C=CC(F)C=S>>C=CCN=C=CSCC(F)C=C  -1.73 ± 0.04  0.58 ± 0.04
C#CNCC=C.C=CC(F)C=S>>C#CNCC=C.C=C/C(F)=C/S  -0.32 ± 0.04  1.05 ± 0.04
C=C(C)CC(F)Cl>>C=C(C)/C=C/F.Cl  0.72 ± 0.02  2.50 ± 0.02
C=C(C)CC(F)Cl>>C=C(C)/C=C/Cl.F  0.47 ± 0.02  2.79 ± 0.02
C=C(C)CC(F)Cl>>C=C(C)/C=C\Cl.F  0.57 ± 0.02  2.88 ± 0.02
C=C(C)CC(F)Cl>>C=C(C)C(F)CCl  0.07 ± 0.02  3.34 ± 0.02
C=C(C)CC(F)Cl>>CC(C)=CC(F)Cl  -0.01 ± 0.02  3.49 ± 0.02
C=C(C)CC(F)Cl>>C.C#CCC(F)Cl  1.54 ± 0.02  5.17 ± 0.02
[BH3-]O/C(OCC=O)=[O+]\C>>BOC(OC)OCC=O  -0.82 ± 0.03  0.69 ± 0.03
[BH3-]O/C(OCC=O)=[O+]\C>>BOC(=O)OCC=O.C  -1.56 ± 0.03  2.21 ± 0.03
[BH3-]O/C(OCC=O)=[O+]\C>>C/C=[O+]\[BH2-]OC(=O)OC  -2.04 ± 0.03  2.26 ± 0.03
[BH3-]O/C(OCC=O)=[O+]\C>>[BH3-][OH+]C1(OC)OC=CO1  0.92 ± 0.03  2.49 ± 0.03
C=CCOC(=C)OC>>C=CCCC(=O)OC  -1.58 ± 0.01  1.03 ± 0.01
C=CCOC(=C)OC>>C=CCOC(=O)CC  -1.63 ± 0.01  3.11 ± 0.01
C=CCOC(=C)OC>>C#COC.C=CCO  2.01 ± 0.01  3.72 ± 0.01
CC=C=CC(C)(C)N>>C#CCC.CC(C)=N  0.80 ± 0.02  2.25 ± 0.02
CC=C=CC(C)(C)N>>CC#CC=C(C)C.N  0.43 ± 0.02  2.47 ± 0.03
CC=C=CC(C)(C)N>>C/C=C/C1NC1(C)C  -0.09 ± 0.02  2.60 ± 0.09
CC=C=CC(C)(C)N>>C=C=CC.CC(C)=N  0.78 ± 0.02  3.51 ± 0.02
CC[C@H](O)[C@H]1C=C1Cl>>CCC=O.ClC1=CC1  0.68 ± 0.02  1.86 ± 0.02
CC[C@H](O)[C@H]1C=C1Cl>>C/C=C/C1C=C1Cl.O  0.50 ± 0.02  3.05 ± 0.02
C1CC23O[S+]2[C-]13.CCC(=N)NN>>CC/C(=N/N)N[C@]12CC[C@H]1OS2  -2.39 ± 0.04  1.18 ± 0.04
C/C(BO)=C\C(F)CN>>C=N.CC(BO)/C=C/F  1.29 ± 0.03  2.37 ± 0.03
C/C(BO)=C\C(F)CN>>C/C(BO)=C\CF.C=N  1.22 ± 0.03  4.82 ± 0.03